Loss of hydrogen fluoride, calculated (electronic energies, gas phase; products apart; closed-shell steps only; from a machine-learned potential, ±2 kJ/mol)

barrier, reaction energy in kJ/mol
CN=C=C(F)C1CCC1 → CN=C=C=C1CCC1.F: 305, 68
O=C(OC(O)CF)S[SiH3] → C=C(O)OC(=O)S[SiH3].F: 298, 50
CCC(Br)(CC)SC(C)F → C=CSC(Br)(CC)CC.F: 229, 63
O=C(F)[C@@H]1CCC[C@H]1O → F.O=C=C1CCCC1O: 268, 133
C[C@@]1(F)C[C@@H]1CN → CC1=CC1CN.F: 316, 152
CCC(=C=NF)CF → CC/C(C#N)=C\F.F: 138, -254
C=C[C@@]1(F)C[C@H]1C#N → C=C=C1CC1C#N.F: 348, 135
O[C@@H]1C[C@H](F)N2OCN=C1O2 → F.OC1C=CN2OCN=C1O2: 280, 58
O=C(F)C#CC1(F)CC1 → F.O=C(F)C#CC1=CC1: 332, 139
C[C@@]1(O)CC[C@](C)(F)C1 → CC1=CCC(C)(O)C1.F: 254, 64
O=C1ONC1(F)Br → F.O=C1ON=C1Br: 242, 42
CCC(C)(F)C=S → C=C(C=S)CC.F: 249, 47
O=C1NOC(O)(F)N1 → F.O=c1nc(O)o[nH]1: 186, 37
CCC#CP(C)F → CC=C=C=PC.F: 304, 177
CC/C(F)=C\OCN → CC=C=COCN.F: 319, 99